[1,3] shift of a group, calculated barrier (gas phase, no zero-point energy; closed-shell steps only)

barrier in kJ/mol
O=NOC#CC(=O)C1=CC1 | O=C=C(N=O)C(=O)C1=CC1 | 25 ± 4
C=CNC1COC1 | N=CCC1COC1 | 364 ± 2
CC(=C=NO)CN | CC(O)(C#N)CN | 124 ± 9
NC1=CSCC1Br | NC1=CCSC1Br | 120 ± 2
ON1C=CCC12CCC2 | OC1C=NC2(CCC2)C1 | 184 ± 3
C[C@](S)(Cl)[C@]1(O)CC1=S | C=C1S[C@]1(O)[C@@](C)(S)Cl | 89 ± 3